Computed reactions, easiest found (gas phase, electronic energies; products apart; closed-shell steps only; ±0.7 kcal/mol)

Reactions of CC(=O)CPc1ccc(F)cc1

| product | reaction energy (kcal/mol) | barrier (kcal/mol) |
|---|---|---|
| CC1(O)CP1c1ccc(F)cc1 | 13.9 | 49.0 |
| CC(=O)C/P=C1\C=CC(F)=CC1 | 29.1 | 72.9 |

Reactions of CNC1(C(=O)F)CC1

| product | reaction energy (kcal/mol) | barrier (kcal/mol) |
|---|---|---|
| CN=C1CC1.F.[C-]#[O+] | 41.4 | 64.7 |
| CNC(=C=O)CCF | 22.2 | 73.7 |